Loss of hydrogen, calculated (gas phase, no zero-point energy; products apart; closed-shell steps only; ±0.5 kcal/mol)

(reaction energy; kcal/mol)
COC(C)(C)SBN → CC1(C)OCB(N)S1.[H][H]: 7.2
CNSCC(C)O → CNSCC(C)=O.[H][H]: 24.2
NO[SiH2]C1=C(Cl)C1 → ClC1=C([SiH]2NO2)C1.[H][H]: 32.7
CC(=O)C(=O)OCO → CC(=O)C(=O)OC=O.[H][H]: 25.7
CC1C(O)=C1S → CC1=C(O)C1=S.[H][H]: 12.7
CCC[SiH]1CC1 → C1C[Si]2(C1)CC2.[H][H]: 32.1